Ring closure (ring of 6), calculated barrier and reaction energy (gas phase, electronic energies; closed-shell steps only)

(barrier, reaction energy; kcal/mol)
C#CC#CC(N)(F)F → FC1(F)[C-]=C=C=C[NH2+]1: 70.2 ± 0.6, 69.1 ± 0.6
C=C/C(=C\C(N)=C/N=S)OC → C=CC1(OC)C=C(N)C=NS1: 12.2 ± 2.1, -21.2 ± 2.1
C=C/C(CBr)=[O+]\C(C)=O → CC1=[O+]CC=C(CBr)O1: 12.4 ± 0.6, -11.3 ± 0.7
C=C=C=C(BO)C(=C)N → NC1=C(BO)C#CCC1: 47.2 ± 0.7, 12.6 ± 0.7
C=CSC(=C/C)/N=C/Cl → C/C=C1\[N-]C(Cl)CC=[S+]1: 41.7 ± 2.1, 18.9 ± 2.1
C=C/C(=C\C(N)=C/N=S)OC → COC1=CCC(N=S)C(N)=C1: 34.9 ± 2.2, -6.1 ± 2.1
C=C(N)C#CC(=C)S → NC1=C=C=C(S)CC1: 71.5 ± 0.6, 29.0 ± 0.6
C/C=C(/CCl)C(=O)PNN → CC1[NH2+]NPC([O-])=C1CCl: 30.1 ± 0.7, 24.3 ± 0.7